Loss of acetylene, calculated (gas phase, electronic energies; products apart; closed-shell steps only; from a machine-learned potential, ±0.5 kcal/mol)

reaction energy, barrier in kcal/mol
C=CO/C=N/CF>>C#C.O=CNCF  18.2  58.2
C=CC(C)(N=C)[SiH2]N>>C#C.C/N=C(/C)[SiH2]N  39.0  69.0
C#C[C@](C)(O)C1=C[C@@](C)(O)O1>>C#C.CC(=O)C1=CC(C)(O)O1  12.1  77.5
C=CO/N=C(\C)N>>C#C.CC(N)N=O  53.5  83.3
C=CO/C=N/CF>>C#C.O/C=N/CF  28.8  85.0
C#CC1(C)SS1>>C#C.C=C1SS1  33.3  112.3